Calculated reactions (gas phase, electronic energies; machine-learned potential)

product, barrier (kJ/mol)

CC1(C)C=C1S
CC(C)=C[C]S	104 ± 2  (ring opening)
CC(C)=CC=S	201 ± 2
CC(C)C=C=S	204 ± 2
C.CC1=CC1=S	299 ± 2  (loss of methane)
CC1=CC1(C)S	346 ± 2  ([1,3] shift of a group)

CN1/C(=C/F)OCC1O
C/N=C(\CF)OCC=O	181 ± 3
CN/C(=C/F)OCC=O	186 ± 3
CO/C(=C\F)N(C)C=O	392 ± 3

CCC(=S)C(C)(O)S
CCC(=S)C(C)([OH2+])[S-]	144 ± 2  ([1,3] hydrogen shift)
CC[C@]1(S)S[C@]1(C)O	144 ± 2
CCC(=S)C(C)=S.O	181 ± 2  (loss of water)
CCC(=S)C(C)=O.S	206 ± 2  (loss of hydrogen sulfide)
CC[C@]1(S)O[C@]1(C)S	214 ± 2
C=C(S)C(=S)CC.O	304 ± 2  (loss of water)
CC.CC1(O)SC1=S	316 ± 2  (loss of ethane)

CC/N=N/C1(C)CCC1
C=CC/C(C)=N\NCC	213 ± 9
C=C(CCC)/N=N/CC	419 ± 3